Calculated reaction path (gas phase, no zero-point energy; machine-learned potential, ±0.6 kcal/mol)

COC1OCO/C1=C/N → CO.N=CC1=COCO1 (loss of methanol)

18
reactant, positions in Å
C 1.5 -1.9 -0.3
O 0.5 -1.0 0.3
C 0.3 0.1 -0.5
O 1.4 1.0 -0.6
C 1.1 2.0 0.4
O -0.3 2.2 0.4
C -0.8 0.9 0.1
C -2.0 0.6 0.4
N -2.6 -0.7 -0.0
H 1.2 -2.2 -1.3
H 1.6 -2.7 0.3
H 2.5 -1.4 -0.4
H 0.1 -0.2 -1.6
H 1.6 2.9 0.1
H 1.4 1.7 1.4
H -2.7 1.3 0.8
H -3.4 -0.9 0.6
H -1.9 -1.4 0.1

18
transition state, 45.3 kcal/mol above the reactant
C 1.0 -2.2 -0.3
O 0.4 -1.1 0.4
C 0.3 0.5 -0.7
O 1.4 1.2 -0.6
C 1.1 2.2 0.4
O -0.2 2.4 0.3
C -0.8 1.2 -0.1
C -1.9 0.6 0.3
N -2.0 -0.7 0.2
H 0.4 -2.3 -1.3
H 0.9 -3.1 0.2
H 2.0 -1.9 -0.6
H 0.2 -0.2 -1.6
H 1.7 3.1 0.2
H 1.3 1.7 1.4
H -2.7 1.2 0.8
H -2.9 -1.1 0.5
H -0.8 -1.1 0.3

18
product, 12.6 kcal/mol relative to the reactant
C 0.2 -3.2 -1.1
O 0.5 -2.2 -0.1
C 0.9 0.9 -0.0
O 1.7 1.9 -0.2
C 1.1 3.1 0.4
O -0.3 2.7 0.4
C -0.3 1.4 0.4
C -1.6 0.7 0.7
N -1.7 -0.6 0.6
H -0.2 -2.7 -2.0
H -0.6 -3.9 -0.7
H 1.1 -3.7 -1.4
H 1.2 -0.1 -0.2
H 1.2 4.0 -0.2
H 1.5 3.2 1.4
H -2.4 1.4 0.9
H -2.6 -0.8 0.9
H -0.3 -1.8 0.2

Bond lengths, start to saddle to product (Å; atoms in order): O2–C3 1.40, 1.92, 3.16; N9–H18 1.01, 1.33, 1.92; O2–H18 2.44, 1.17, 0.97